Addition, calculated barrier and reaction energy (gas phase, electronic energies; relative to separate molecules; closed-shell steps only; from a machine-learned potential)

(barrier, reaction energy; kcal/mol)
- C=CCC1CO1.CNC → CN(C)CCCC1CO1: 49.0 ± 0.6, -21.0 ± 0.6
- C=C(F)C(C)C.O=NC1OCS1 → CC(C)C(C)(F)O/N=C1/OCS1: 25.8 ± 0.8, -49.6 ± 0.8
- C=CC(=C)C.OCCC1CO1 → CC(C)=CCOCCC1CO1: 71.1 ± 0.5, -10.7 ± 0.4
- C=CCC1CO1.Cl → ClCCCC1CO1: 40.9 ± 0.5, -19.5 ± 0.5
- Cl.c1ccc(CC2CO2)cc1 → Cl[C@H]1C=CC=C(C[C@H]2CO2)C1: 47.1 ± 0.8, 14.2 ± 0.8
- NC(=O)C1CO1.c1c[nH]cn1 → N/C(OC1CNC=N1)=C1/CO1: 68.0 ± 0.8, 42.8 ± 0.8
- C#N.OB(O)C1CO1 → N=COB(O)C1CO1: 55.4 ± 0.6, -6.2 ± 0.6
- BO.FC(F)(F)c1ccc(C2CO2)cc1 → OB[C@H]1C=C([C@H]2CO2)CC=C1C(F)(F)F: 45.5 ± 1.1, -1.6 ± 1.1
- CC(=O)C1CO1.NO → C[C@](O)(ON)[C@H]1CO1: 34.1 ± 0.6, -11.5 ± 0.6
- C=CO.SC1CO1 → C[C@H](O)S[C@@H]1CO1: 40.7 ± 0.5, -24.8 ± 0.5
- BrC1CO1.Oc1ccccc1 → OC1=CCC=C[C@H]1[C@@]1(Br)CO1: 70.8 ± 0.8, 4.8 ± 0.8
- C=P.Fc1ccc(C2CO2)cc1 → C=P[C@H]1C=C(F)C=C[C@@H]1[C@@H]1CO1: 52.2 ± 0.9, 9.1 ± 0.8
- C#N.c1cc(C2CO2)ccn1 → N=CC1C=NC=C/C1=C1\CO1: 58.4 ± 0.8, 28.7 ± 0.8
- C=C/C=C/OC.FCC1CO1 → C/C=C\[C@H](OC)[C@H]1O[C@@H]1CF: 53.2 ± 0.8, -20.1 ± 0.8
- CC1=CN(C=O)S1.NC(=O)O → C[C@H]1SN(C=O)[C@@H]1OC(N)=O: 29.2 ± 0.8, -16.6 ± 0.8
- SC1CO1.c1ccncc1 → S[C@H]1O[C@H]1[C@H]1C=CCC=N1: 63.5 ± 0.7, 6.5 ± 0.7
- NC(=O)C1CO1.c1c[nH]cn1 → N=C(O[C@H]1CN=CN1)[C@@H]1CO1: 47.7 ± 0.8, 12.8 ± 0.8
- CCO.O=C(O)CC1CO1 → CCOC(O)(O)CC1CO1: 36.9 ± 0.4, -3.0 ± 0.4
- C=CO.CSC1CO1 → CS[C@]1([C@H](C)O)CO1: 80.5 ± 0.6, -28.5 ± 0.6
- C=C(C)C1C=C1.NOC1=CCP1 → C=C(C)[C@H]1C[C@H]1[C@@H]1CP=C1ON: 22.7 ± 0.8, -55.8 ± 0.8
- C=CC1CO1.c1c[nH]cn1 → C1=NC(C/C=C2\CO2)CN1: 54.1 ± 0.7, 4.0 ± 0.7
- C1=CCC=C1.NC1CO1 → C1=C[C@H](N[C@H]2CO2)CC1: 47.9 ± 0.6, -12.6 ± 0.6
- C=CC=C.OCCC1CO1 → C/C=C\C[C@H]1O[C@@H]1CCO: 58.0 ± 0.4, -25.2 ± 0.4
- C=CC=C.CCC1CO1 → C=C[C@H](C)[C@H]1O[C@@H]1CC: 60.2 ± 2.0, -25.0 ± 0.4
- C=C(C)C1CO1.CNC → CN(C)C(C)(C)C1CO1: 46.0 ± 0.7, -18.8 ± 0.6